[1,3] hydrogen shift, calculated (gas phase, electronic energies; closed-shell steps only; machine-learned potential, ±4 kJ/mol)

reaction energy, barrier in kJ/mol
CC(C)(C)[C@H]1C(=O)NC(=O)[C@@H]1C1CC1 | CC(C)(C)[C@H]1C(=O)N=C(O)[C@@H]1C1CC1 | 67 | 225
CC(=O)[C@H]1C(=O)NC(=O)[C@H]1[C@H]1CO1 | CC(=O)[C@H]1C(O)=NC(=O)[C@H]1[C@H]1CO1 | 69 | 228
CC(=O)O[C@H]1C(=O)NC(=O)[C@@H]1CCl | CC(=O)O[C@H]1C(=O)N=C(O)[C@@H]1CCl | 69 | 229
CS[C@H]1C(=O)NC(=O)[C@@H]1C(=O)O | CS[C@H]1C(O)=NC(=O)[C@@H]1C(=O)O | 68 | 231
N#CC[C@H]1C(=O)NC(=O)[C@H]1CN | N#CC[C@H]1C(O)=NC(=O)[C@H]1CN | 58 | 232
NC[C@H]1C(=O)NC(=O)[C@@H]1CCO | NC[C@H]1C(=O)N=C(O)[C@@H]1CCO | 70 | 232
NC[C@H]1C(=O)NC(=O)[C@@H]1C(=O)O | NC[C@H]1C(=O)N=C(O)[C@@H]1C(=O)O | 78 | 241
CC(=S)[C@H](N)[C@]1(C)CO1 | C/C(S)=C(\N)C1(C)CO1 | -5 | 243
O=C1NC(=O)[C@@H](B(O)O)[C@H]1Cc1ccccc1 | O=C1N=C(O)[C@H](Cc2ccccc2)[C@@H]1B(O)O | 89 | 262
O=C1NC(=O)[C@H](C(F)(F)F)[C@H]1[SiH3] | O=C1NC(O)=C(C(F)(F)F)C1[SiH3] | 76 | 314